[4+2] cycloaddition: 6 computed examples (gas phase, electronic energies; relative to separate molecules; ±0.04 eV)

(barrier, reaction energy; eV)
CC(=S)OCS.N=C=NC=O → CC1(OCS)OC=NC(=N)S1: 0.82, -0.46
N=CN=C=C=O.NSC=O → NSC1NC=NC(=C=O)O1: 0.71, -1.53
C=CC(N)(O)F.O=C=C1N=N1 → N[C@](O)(F)[C@H]1CC(=O)C2=NN21: 0.68, -1.57
C=C1C(=N)C1=S.O=C1OC(=S)S1 → S=C1OC2(NC3=C(CO2)C3=S)S1: 1.64, -0.58
C=C1C(=N)C1=S.O=C1OC(=S)S1 → N=C1C2=C1SC1(OC(=O)S1)SC2: 0.46, -1.42
C/C=C1\NCS1.F/C=C\C(=S)S → C[C@H]1SC(S)=C[C@H](F)[C@@]12NCS2: 1.09, -1.63